Calculated relative energies of isomers, eV (gas phase, electronic energies; best shapes found; ±0.018 eV)

CCN(N)CCl  0.00
CC1C[N+]1(N)[H-]Cl  0.70
CCN([NH3+])[CH-]Cl  2.94

C/C(O)=[O+]/CB(O)O  0.00
C/C(O)=[O+]/B(O)CO  0.56
C=C([OH2+])OCB(O)O  1.83

C=C(C=S)C=S  0.00
C=CC(=S)C=S  0.08
S=CC=C=CS  0.58
S=C[C@]12C[C@H]1S2  0.95
S=CC1=CC1S  1.45

CCC(C)[Si](C)(C)Cl  0.00
CC[Si](C)(Cl)C(C)C  0.08
CC[Si](C)(C)C(C)Cl  1.38